[R]COC(=O)OC with bromide (substitution at carbon): calculated barriers for 22 substituents R (gas phase, no zero-point energy; relative to the pair in contact; products in contact; closed-shell steps only; lowest routes found; machine-learned potential, ±3 kJ/mol)

R = formyl: COC(=O)OCC=O.[Br-] → CBr.O=CCOC(=O)[O-]

| R | barrier relative to R = H (kJ/mol) | reaction energy (kJ/mol) |
|---|---|---|
| trifluoromethoxy | -22 | 6 |
| cyano | -22 | 8 |
| trifluoromethyl | -18 | 15 |
| fluoro | -17 | 16 |
| hydroxymethyl | -9 | 29 |
| methoxymethyl | -5 | 37 |
| cyclobutyl | -4 | 38 |
| trimethylsilyl | -2 | 40 |
| H | 0 | 45 |
| methylsulfonyl | 153 | 19 |
| formyl | 157 | 20 |
| carboxy | 159 | 23 |
| isopropyl | 168 | 35 |
| methylthio | 172 | 35 |
| mercapto | 172 | 35 |
| 2-thienyl | 173 | 37 |
| methoxycarbonyl | 176 | 39 |
| fluoromethyl | 177 | 41 |
| 4-cyanophenyl | 177 | 42 |
| cyclopropyl | 177 | 47 |
| propargyl | 187 | 54 |
| acetyl | 189 | 52 |
(R = H: 92 kJ/mol)